Computed reactant, transition state and product (electronic energies, gas phase; from a machine-learned potential, ±0.7 kcal/mol)

C/N=C(\CCP(C)S)SC → CC/C(=N\C)SC.CP=S

Start (Å)
C 1.92 -1.47 -1.57
N 0.52 -1.83 -1.37
C -0.31 -0.91 -1.10
C -0.03 0.56 -0.90
C 0.27 0.85 0.57
P 0.65 2.63 0.88
C 0.70 2.59 2.71
S -1.23 3.53 0.54
S -2.01 -1.30 -0.86
C -1.97 -3.08 -1.00
H 2.29 -0.76 -0.82
H 2.06 -1.02 -2.56
H 2.52 -2.37 -1.52
H -0.89 1.14 -1.21
H 0.81 0.86 -1.52
H 1.15 0.29 0.90
H -0.57 0.53 1.19
H 0.78 3.60 3.10
H 1.57 2.02 3.03
H -0.20 2.12 3.13
H -1.96 2.75 1.35
H -1.61 -3.37 -1.99
H -2.99 -3.43 -0.85
H -1.31 -3.50 -0.25

Saddle point (Å), 61.7 kcal/mol above the start
C 1.75 -1.46 -1.49
N 0.36 -1.84 -1.31
C -0.49 -0.94 -1.05
C -0.23 0.54 -0.86
C -0.01 0.87 0.61
P 0.78 2.83 0.80
C 1.03 2.67 2.61
S -0.98 3.84 0.62
S -2.19 -1.35 -0.81
C -2.12 -3.13 -0.96
H 2.11 -0.77 -0.72
H 1.90 -0.99 -2.46
H 2.37 -2.35 -1.45
H -1.09 1.11 -1.22
H 0.63 0.84 -1.45
H 0.90 0.44 1.03
H -0.84 0.51 1.23
H 1.36 3.65 2.95
H 1.80 1.93 2.84
H 0.09 2.43 3.12
H -0.62 2.05 0.78
H -1.76 -3.42 -1.94
H -3.13 -3.49 -0.80
H -1.45 -3.54 -0.20

Product (Å), +15.3 kcal/mol from the start
C 1.26 -0.45 -1.34
N 0.08 -1.29 -1.44
C -1.02 -0.88 -0.95
C -1.29 0.41 -0.20
C -0.77 0.34 1.23
P 2.24 2.87 0.66
C 2.17 2.50 2.46
S 0.58 3.73 0.20
S -2.46 -1.88 -1.05
C -1.81 -3.33 -1.88
H 1.07 0.59 -1.09
H 1.78 -0.48 -2.30
H 1.94 -0.88 -0.60
H -2.36 0.60 -0.19
H -0.82 1.24 -0.73
H 0.31 0.16 1.25
H -1.25 -0.48 1.77
H 2.97 3.06 2.95
H 2.39 1.44 2.60
H 1.21 2.76 2.90
H -0.97 1.27 1.76
H -1.40 -3.05 -2.85
H -2.65 -4.01 -2.01
H -1.03 -3.80 -1.28

Changing bonds at start, saddle and product (Å; atoms numbered as listed): C5-P6 1.84, 2.12, 3.97; S8-H21 1.34, 1.83, 3.30; C5-H21 3.03, 1.35, 1.09